Isomers, calculated energies in kcal/mol (gas phase, no zero-point energy; best shapes found; from a machine-learned potential, ±0.6 kcal/mol)

| isomer | energy |
|---|---|
| P=CC1=C(Br)C=CC1 | 0.0 |
| BrC1=C2C=PC(C1)C2 | 45.1 |
| BrC1=CC2CC1=CP2 | 49.9 |